Calculated barriers (gas phase, electronic energies; relative to separate molecules; closed-shell steps only; from a machine-learned potential)

**CC(F)=C=S**
  CC1=C(F)S1   activation energy 244 ± 1 kJ/mol
  C=C(F)C=S   activation energy 261 ± 2 kJ/mol
  CC#CSF   activation energy 299 ± 8 kJ/mol
  C=C=C=S.F   activation energy 301 ± 2 kJ/mol
  FC1=C(S)C1   activation energy 342 ± 2 kJ/mol

**C=C(CN)/C(C)=C1/OC1C**
  CC1=C(CN)CC(C)C1=O   activation energy 110 ± 3 kJ/mol
  C=C(CN)/C(C)=C/C(C)=O   activation energy 298 ± 9 kJ/mol

**C/C=C(/C)CSC(C)C**
  C=C(C)CC.CC(C)=S   activation energy 181 ± 3 kJ/mol
  C=CC(=C)C.CC(C)S   activation energy 249 ± 3 kJ/mol

**NC#CC1NN1CCO**
  NC#C[CH-]/[NH+]=N/CCO   activation energy 161 ± 3 kJ/mol
  N=C=C=CNNCCO   activation energy 240 ± 3 kJ/mol

**CC/C=C\C(O)(S)NC**
  CC/C=C\C(=O)NC.S   activation energy 90 ± 3 kJ/mol
  CC/C=C\C(O)=N\C.S   activation energy 117 ± 3 kJ/mol
  CC/C=C\C(=O)S.CN   activation energy 149 ± 3 kJ/mol
  CC/C=C\C(=S)NC.O   activation energy 152 ± 3 kJ/mol
  CC/C=C\C(S)=N/C.O   activation energy 197 ± 3 kJ/mol
  C=N.CCC/C=C(\O)S   activation energy 253 ± 3 kJ/mol

**C[C@@H]1O[C@H](Br)S1**
  CC=S.O=CBr   activation energy 169 ± 2 kJ/mol

**C=C[C@@H]1C(CO)=C[C@H]1C**
  C=C/C=C(/C=C/C)CO   activation energy 129 ± 2 kJ/mol
  C=C/C=C(\C=C\C)CO   activation energy 266 ± 2 kJ/mol
  C[C@@H]1C=C2COCC[C@H]21   activation energy 299 ± 2 kJ/mol

**C1N=NCS1.COC1(Cl)BN1**
  CO[BH-](C(=N)Cl)[N+]1=NCSC1   activation energy 129 ± 3 kJ/mol

**CCC(P)SC(C)=O**
  C/C=C\P.CC(O)=S   activation energy 229 ± 2 kJ/mol
  CC[C@@H]1P[C@@](C)(O)S1   activation energy 256 ± 9 kJ/mol
  CC=O.CCC1PS1   activation energy 274 ± 2 kJ/mol
  C=C(O)SC(P)CC   activation energy 300 ± 2 kJ/mol
  CC[C@@H]1PO[C@@H](C)S1   activation energy 311 ± 2 kJ/mol
  CC.CC(=O)SC=P   activation energy 381 ± 2 kJ/mol

**C=CC(Cl)(C=C)CC#N**
  C=C=NC/C=C(\Cl)C=C   activation energy 211 ± 3 kJ/mol
  N#CCC1=CCCC1Cl   activation energy 221 ± 3 kJ/mol
  N#CC[C@@]1(Cl)[C@@H]2CC[C@@H]21   activation energy 229 ± 3 kJ/mol
  C#C.C/C=C(\Cl)CC#N   activation energy 302 ± 3 kJ/mol
  C=C[C@@]1(Cl)CC[C@H]1C#N   activation energy 318 ± 3 kJ/mol
  C=C[C@@]1(Cl)[C@@H](C)[C@@H]1C#N   activation energy 326 ± 9 kJ/mol
  C=C=C(Cl)C=C.C=C=N   activation energy 340 ± 3 kJ/mol
  C=CC(Cl)(C=C)C=C=N   activation energy 388 ± 3 kJ/mol

**C[C@@H](N)[C@@](F)(S)C=N**
  CC(N)C(=S)C=N.F   activation energy 198 ± 2 kJ/mol
  C[C@@H](N)[C@@]1(F)S[C@@H]1N   activation energy 228 ± 2 kJ/mol
  C=CN.N/C=C(\F)S   activation energy 241 ± 2 kJ/mol
  C/C(N)=C(/S)C=N.F   activation energy 247 ± 2 kJ/mol
  CC(N)C(S)=C=N.F   activation energy 320 ± 2 kJ/mol

**CO/C=C(\C)Cl.NC(=O)CC=S**
  COCC(C)(Cl)S/C=C/C(N)=O   activation energy 112 ± 4 kJ/mol
  CO[C@@H](OC(=N)CC=S)[C@@H](C)Cl   activation energy 177 ± 4 kJ/mol
  COCC(C)(Cl)OC(=N)CC=S   activation energy 215 ± 4 kJ/mol